Loss of propene, calculated reaction energy and barrier (electronic energies, gas phase; products apart; closed-shell steps only)

(reaction energy, barrier; kJ/mol)
- C=C(C)[C@@](C)(N)[C@@H](C)Cl → C=CC.CC(=N)C(C)Cl: 78 ± 3, 426 ± 3
- COC(Cl)COC(C)C → C=CC.COC(Cl)CO: 68 ± 3, 297 ± 3
- C#CB(C)C(C)C → C#CBC.C=CC: 135 ± 2, 138 ± 2
- C#CB(C)C(C)C → C=C=BC.C=CC: 203 ± 2, 274 ± 2
- CCCC(C)(O)N=O → C/C(O)=N/O.C=CC: 13 ± 2, 174 ± 2
- C=C(C)C(C)(O)CF → C=CC.CC(=O)CF: 62 ± 2, 382 ± 2
- C=CC(N)([SiH3])CCC → C/C=C(\N)[SiH3].C=CC: 63 ± 2, 236 ± 2
- C=C(C)C(O)COC → C=CC.COCC=O: 78 ± 1, 372 ± 2
- C=C([C@H](C)CCC)[C@@H](C)F → C/C=C(\C)C(C)F.C=CC: 92 ± 3, 245 ± 3
- CCCC(C)(O)N=O → C/C(O)=N\O.C=CC: 30 ± 2, 215 ± 2